Isomers, calculated energies in kcal/mol (gas phase, no zero-point energy; best shapes found)

C=CCC1C=COCC1 < C=CCC1=CCOC1C < C=COCC1=CCCC1 < C=CCC(C=C)CC=O < C=CC/C=C/COC=C
0.0, 2.7 ± 0.4, 3.0 ± 0.4, 6.1 ± 0.4, 22.4 ± 0.4

S=C[C@H]1CCO[C@@H]1CCl < O=CCC(S)/C=C/CCl < C=COC(/C=C\S)CCl
0.0, 1.0 ± 0.6, 17.4 ± 0.6

OB(O)C1C=CCCO1 ≈ C[C@H]1C=C[C@@H](B(O)O)O1 < O=CCC/C=C/B(O)O < C=C[C@H]1O[C@@H](C)OB1O < C=COC1CCOB1O < C=CC1OCCOB1O < C=COC(C=C)B(O)O < C=CC(/[O+]=C\C)=[B-](O)O
0.0, 0.0, 3.0 ± 0.6, 9.3 ± 0.6, 18.2 ± 0.6, 18.4 ± 0.6, 21.6 ± 0.6, 52.8 ± 2.1

C=COC(/C=C/C(=C)C)C(C)=O < C=COC(/C=C/C(=C)C)CC=O < C=C(C)[C@H](/C=C/[C@@H]1CO1)CC=O < C=CO[C@H](/C=C/C(=C)C)[C@@H]1CO1 < C=CO[C@H]([C@H]1C=C(C)C1)[C@@H]1CO1
0.0, 6.7 ± 0.5, 16.2 ± 0.5, 29.2 ± 0.5, 37.9 ± 0.5